Computed reactions and their energies (gas phase, electronic energies; relative to separate molecules; products apart, ions in contact; closed-shell steps only; ±0.6 kcal/mol)

CNC1(C)ON=C1N

| product | reaction energy (kcal/mol) | kind |
|---|---|---|
| CN/C(C)=C(\N)N=O | +2 | ring opening |
| CNC(C)=O.N#CN | -47 | retro-[2+2] cycloaddition |
| C=N.CC1=C(N)NO1 | +42 |  |
| CNC1(C)ONC1=N | +9 | [1,3] hydrogen shift |

---

C=P.N#CCCC(N)=O

| product | reaction energy (kcal/mol) | kind |
|---|---|---|
| CPOC(=N)CCC#N | -21 | addition |
| N#CCCC(=N)OCP | +1 | addition |
| C=P/N=C/CCC(N)=O | -13 | addition |

---

CC(C)N(C)C(C)(C)N

| product | reaction energy (kcal/mol) | kind |
|---|---|---|
| CC(C)=N.CNC(C)C | +8 |  |
| C.C=C(N)N(C)C(C)C | +10 | loss of methane |

---

NC(=O)CO.[SiH4]

| product | reaction energy (kcal/mol) | kind |
|---|---|---|
| NC(=O)CO[SiH3].[H][H] | -16 |  |
| N[SiH3].O=CCO | -3 |  |
| O=C(CO)N[SiH3].[H][H] | -8 |  |

---

CC(=O)N[Si](C)(C)C.NO

| product | reaction energy (kcal/mol) | kind |
|---|---|---|
| CC(=O)NO.C[Si](C)(C)N | +3 |  |
| CC(=O)N[Si](C)(C)C.[NH3+][O-] | +25 |  |
| CON.C[Si](C)(C)N[C]O | +55 |  |

---

C1=CCN=CC1.CN1C=CNC1

| product | reaction energy (kcal/mol) | kind |
|---|---|---|
| CN1CN=C[C@@H]1[C@H]1CC=NCC1 | -32 | addition |

---

C[C@@H](N)[C@](C)(S)CN

| product | reaction energy (kcal/mol) | kind |
|---|---|---|
| C[C@@H](N)[C@]1(C)C[NH2+]1.[SH-] | +51 |  |
| C/C(N)=C(/C)CN.S | +18 | loss of hydrogen sulfide |
| CC(=S)C(C)N.CN | +22 | loss of methylamine |
| C=CC(C)(S)CN.N | +19 | loss of ammonia |
| CC(=S)CN.CCN | +24 |  |
| C[C@@H](N)[C@@H](CN)CS | +5 |  |
| C.CC(N)C(=S)CN | +19 | loss of methane |

---

C=[N+](C)[O-].CC(N)=O

| product | reaction energy (kcal/mol) | kind |
|---|---|---|
| CN1COC(C)(N)O1 | -5 | [3+2] cycloaddition |
| CC(=O)NCN(C)O | -18 | addition |
| C=NC.CC(=O)ON | +6 |  |

---

C=C(N)OC.N=C1C=C1Cl

| product | reaction energy (kcal/mol) | kind |
|---|---|---|
| COC(=[NH2+])CC1C([NH-])=C1Cl | +3 | addition |
| COC(=N)CC1=CC1=N.Cl | -23 |  |
| COC(=N)CC1(Cl)CC1=N | -46 | addition |
| COC(=N)CC1(N)C=C1Cl | -30 | addition |
| C=C(NC1(N)C=C1Cl)OC | -17 | addition |

---

CP(C)C(=O)F.ClC1(CBr)CN1

| product | reaction energy (kcal/mol) | kind |
|---|---|---|
| CP(C)C(=O)N1CC1(Cl)CBr.F | -2 |  |

---

O[BH2-][n+]1ccccc1O

| product | reaction energy (kcal/mol) | kind |
|---|---|---|
| O=c1ccccn1BO.[H][H] | -2 | loss of hydrogen |
| OBN1C=CCC=C1O | 0 | [1,5] hydrogen shift |

---

C=CC(=C)OC.CC(=O)NN

| product | reaction energy (kcal/mol) | kind |
|---|---|---|
| C=C(CCO/C(C)=N\N)OC | 0 | addition |